Easiest reactions found, calculated (gas phase, electronic energies; reactants and products apart; closed-shell steps only; ±0.6 kcal/mol)

From CC1(N)C=CO1.O=NC1CC1=O
1. C[C@H](N=O)C(=O)N[C@]1(C)C=CO1; barrier 39.9 kcal/mol, energy change -55.4 kcal/mol

---

From CC(C)C(CN)ON
1. CC(C)[C-](CN)O[NH3+]; barrier 67.7 kcal/mol, energy change 67.1 kcal/mol
2. CC(C)=CCN.NO; barrier 69.1 kcal/mol, energy change 16.8 kcal/mol
3. CC(C)[C-](C[NH3+])ON; barrier 70.0 kcal/mol, energy change 64.6 kcal/mol

---

From C=C(Cl)C(=O)O.CC(O)C(=N)Cl
1. C[C@H](O[C@](C)(Cl)C(=O)O)C(=N)Cl; barrier 55.9 kcal/mol, energy change -16.2 kcal/mol